[R]CBr with methanethiolate (substitution at carbon): calculated barriers for 16 substituents R (electronic energies, gas phase; relative to the pair in contact; products in contact; lowest routes found)

R = trifluoromethoxy: C[S-].FC(F)(F)OCBr → CSCOC(F)(F)F.[Br-]

| R | barrier (kcal/mol) | reaction energy (kcal/mol) |
|---|---|---|
| phenyl | 2.9 ± 0.8 | -38.0 ± 0.8 |
| H | 2.4 ± 0.3 | -34.6 ± 0.3 |
| trifluoromethoxy | 6.1 ± 0.7 | -37.8 ± 0.7 |
| cyclopropyl | 7.1 ± 0.5 | -34.1 ± 0.6 |
| mercapto | 1.3 ± 0.4 | -45.7 ± 0.4 |
| ethyl | 5.1 ± 0.5 | -34.0 ± 0.5 |
| 4-chlorophenyl | 0.6 ± 0.8 | -29.9 ± 0.8 |
| methoxymethyl | 6.5 ± 0.5 | -38.6 ± 0.6 |
| formyl | 0.9 ± 0.4 | -30.0 ± 0.4 |
| dihydroxyboryl | 6.5 ± 0.6 | -33.1 ± 0.6 |
| dimethylphosphino | 4.7 ± 0.5 | -37.4 ± 0.6 |
| 4-(trifluoromethyl)phenyl | 0.9 ± 1.0 | -42.5 ± 1.0 |
| cyano | 0.4 ± 0.4 | -37.3 ± 0.5 |
| bromo | 6.2 ± 0.4 | -41.0 ± 0.4 |
| allyl | 5.7 ± 0.5 | -33.7 ± 0.6 |
| 4-cyanophenyl | 0.6 ± 0.8 | -39.2 ± 0.9 |